Calculated start, saddle point and product (gas phase, electronic energies; ±0.6 kcal/mol)

C[BH2-][NH+](C(C)=O)C(C)Cl → C[BH2-]/[N+](=C/C)C(C)=O.Cl (loss of hydrogen chloride)

Start (Å)
C 0.1 2.0 1.5
C 0.7 1.4 0.3
Cl 0.9 2.6 -1.0
N 0.1 0.2 -0.2
C -1.4 0.3 -0.6
C -1.7 -0.5 -1.8
O -2.1 1.0 0.0
H 0.8 2.7 2.0
H -0.8 2.6 1.3
H -0.2 1.2 2.2
H 1.7 1.0 0.6
H 0.6 -0.1 -1.1
H -2.8 -0.6 -1.9
H -1.3 -1.5 -1.7
H -1.3 -0.0 -2.7
C 1.4 -2.0 0.0
B 0.3 -1.2 0.7
H 1.7 -2.9 0.6
H 2.4 -1.5 -0.1
H 1.2 -2.4 -1.0
H 0.5 -0.8 1.8
H -0.8 -1.7 0.7

Saddle point (Å), 41 kcal/mol above the start
C -0.2 2.3 1.5
C 0.5 1.4 0.7
Cl 1.9 1.8 -1.6
N -0.1 0.5 -0.1
C -1.5 0.4 -0.4
C -1.8 -0.3 -1.7
O -2.3 0.9 0.3
H 0.5 3.1 1.9
H -1.1 2.8 1.0
H -0.6 1.8 2.4
H 1.5 1.3 0.7
H 0.6 0.2 -0.9
H -2.8 -0.3 -1.9
H -1.4 -1.3 -1.6
H -1.2 0.2 -2.5
C 1.6 -2.2 -0.2
B 0.6 -1.9 0.9
H 2.0 -3.2 0.1
H 2.4 -1.5 -0.3
H 1.1 -2.4 -1.2
H 1.0 -1.4 1.9
H -0.6 -2.2 0.9

Product (Å), 6 kcal/mol from the start
C -0.2 2.4 1.1
C 0.3 1.0 1.1
Cl 1.4 1.5 -2.1
N -0.3 -0.1 0.7
C -1.6 0.0 0.1
C -1.7 -0.6 -1.2
O -2.5 0.6 0.8
H 0.6 3.0 0.8
H -1.0 2.5 0.5
H -0.4 2.7 2.1
H 1.3 0.8 1.6
H 1.7 0.3 -1.7
H -2.8 -0.5 -1.5
H -1.4 -1.6 -1.2
H -1.1 -0.0 -1.9
C 1.5 -1.7 -0.5
B 0.5 -1.5 0.8
H 1.9 -2.7 -0.4
H 2.3 -1.0 -0.4
H 1.0 -1.6 -1.4
H 1.0 -1.5 1.9
H -0.5 -2.3 0.8

Bond lengths, start to saddle to product (Å; atoms in order): C2–Cl3 1.80, 2.74, 3.52; N4–H12 1.02, 1.03, 3.13; Cl3–H12 2.67, 2.26, 1.28


CC/N=C(/N)OC → CCNC(=N)OC ([1,3] hydrogen shift)

Start (Å)
C -0.9 0.4 -1.8
C -1.0 -0.7 -0.8
N -1.0 -0.2 0.6
C -0.1 0.4 1.1
N -0.2 1.1 2.3
O 1.2 0.6 0.7
C 1.8 -0.5 0.0
H -1.7 1.1 -1.6
H -1.0 0.0 -2.8
H 0.0 0.9 -1.7
H -2.0 -1.2 -0.9
H -0.3 -1.5 -1.0
H 0.6 1.2 2.9
H -1.1 1.0 2.7
H 2.9 -0.4 0.2
H 1.5 -1.5 0.4
H 1.6 -0.5 -1.1

Saddle point (Å), 43 kcal/mol above the start
C -1.0 0.5 -1.6
C -1.1 -0.7 -0.7
N -0.8 -0.3 0.7
C 0.2 0.4 1.1
N -0.3 1.2 2.1
O 1.5 0.5 0.7
C 2.0 -0.7 0.0
H -1.8 1.2 -1.3
H -1.3 0.2 -2.6
H -0.0 1.0 -1.6
H -2.0 -1.1 -0.7
H -0.4 -1.5 -1.0
H 0.3 1.5 2.8
H -1.3 0.5 1.7
H 3.0 -0.6 0.1
H 1.5 -1.6 0.4
H 1.7 -0.6 -1.0

Product (Å), -1 kcal/mol from the start
C -1.3 0.9 -1.4
C -1.0 -0.4 -0.8
N -0.7 -0.3 0.7
C 0.3 0.5 1.1
N 0.2 1.3 2.0
O 1.5 0.2 0.4
C 1.9 -1.1 0.2
H -2.2 1.4 -1.0
H -1.5 0.8 -2.5
H -0.5 1.6 -1.3
H -1.9 -1.1 -0.9
H -0.2 -0.9 -1.3
H 1.1 1.7 2.2
H -1.6 -0.1 1.2
H 2.9 -1.3 0.7
H 1.2 -1.8 0.7
H 2.0 -1.3 -0.8

Bond lengths, start to saddle to product (Å; atoms in order): N5–H14 1.00, 1.33, 2.37; N3–H14 2.43, 1.36, 1.01


N/C(F)=C1\CON1 → N=C(F)C(=N)CO

Start (Å)
N 0.8 0.3 1.9
C 0.9 -0.3 0.7
F 2.0 -1.1 0.5
C 0.1 -0.1 -0.4
C -1.2 0.5 -0.7
O -1.1 0.1 -2.1
N 0.3 -0.5 -1.8
H 0.7 -0.4 2.7
H 0.1 1.0 2.0
H -2.1 0.1 -0.2
H -1.2 1.6 -0.7
H 0.2 -1.5 -1.9

Saddle point (Å), 22 kcal/mol above the start
N 0.5 -0.9 1.7
C 0.9 -0.1 0.7
F 2.0 0.5 0.9
C 0.2 0.0 -0.5
C -1.2 -0.1 -0.8
O -1.3 1.2 -1.4
N 0.6 0.8 -1.6
H 0.8 -0.6 2.6
H -0.5 -1.2 1.7
H -1.9 -0.1 0.1
H -1.5 -0.8 -1.5
H 1.4 1.4 -1.3

Product (Å), -65 kcal/mol from the start
N 0.1 0.3 1.8
C 0.8 0.3 0.8
F 2.1 0.8 0.9
C 0.4 -0.1 -0.5
C -1.0 -0.6 -0.7
O -2.0 0.3 -0.2
N 1.2 -0.0 -1.6
H 0.5 0.6 2.7
H -1.8 0.4 0.8
H -1.1 -1.6 -0.2
H -1.2 -0.7 -1.7
H 2.1 0.3 -1.3

Bond lengths, start to saddle to product (Å; atoms in order): N1–H9 1.01, 1.01, 2.17; O6–N7 1.49, 2.01, 3.46; O6–H9 4.29, 4.04, 0.96